Isomers, calculated energies in kcal/mol (gas phase, no zero-point energy; best shapes found; from a machine-learned potential, ±0.6 kcal/mol)

isomer,energy
CC1(C#N)CNCN1,0.0
C=NC(C)(C#N)CN,6.0
C=NC1(C)CNC1=N,20.6